Calculated barriers for different R in [R]CCBr with silane (electronic energies, gas phase; reactants and products apart; closed-shell steps only; lowest routes found; from a machine-learned potential, ±1.8 kJ/mol)

R = aminomethyl: NCCCBr.[SiH4] → NCC([SiH3])CBr.[H][H]

| R | barrier relative to R = H (kJ/mol) | reaction energy (kJ/mol) |
|---|---|---|
| dimethylamino | -5 | 44 |
| trifluoromethyl | 8 | 35 |
| fluoromethyl | 4 | 34 |
| H | 0 | 28 |
| aminomethyl | 13 | 33 |
(R = H: 336 kJ/mol)